Calculated start, saddle point and product (electronic energies, gas phase; machine-learned potential, ±0.7 kcal/mol)

C=C1[C@H](O)CN[C@@]1(C)OC → C=O.CC1=C(C)C(O)CN1 (loss of formaldehyde)

Reactant (Å):
C 1.114 1.226 -1.202
C 0.450 0.780 -0.141
C 0.073 1.621 1.067
O 1.215 2.182 1.697
C -0.666 0.621 1.956
N -0.044 -0.650 1.568
C 0.011 -0.644 0.126
C 0.922 -1.730 -0.399
O -1.342 -0.836 -0.339
C -1.536 -0.796 -1.738
H 1.424 0.567 -2.002
H 1.390 2.270 -1.280
H -0.554 2.469 0.800
H 1.821 1.458 1.873
H -1.737 0.646 1.744
H -0.495 0.835 3.009
H -0.553 -1.457 1.902
H 1.038 -1.674 -1.480
H 1.903 -1.635 0.059
H 0.505 -2.705 -0.150
H -1.071 -1.649 -2.237
H -2.609 -0.838 -1.901
H -1.146 0.127 -2.171

Transition state (Å), 39.1 kcal/mol above it:
C 0.712 0.964 -1.379
C 0.547 0.613 -0.047
C 0.007 1.508 1.040
O 1.027 2.306 1.635
C -0.622 0.505 2.019
N 0.061 -0.752 1.702
C 0.449 -0.709 0.394
C 1.031 -1.925 -0.233
O -1.433 -0.862 -0.559
C -1.523 -0.386 -1.764
H 1.327 0.351 -2.026
H 0.673 2.013 -1.649
H -0.732 2.219 0.678
H 1.813 1.757 1.710
H -1.687 0.407 1.814
H -0.456 0.805 3.050
H -0.379 -1.606 2.004
H 1.108 -1.804 -1.309
H 2.024 -2.109 0.176
H 0.397 -2.785 -0.031
H -1.323 -1.072 -2.599
H -2.355 0.302 -1.962
H -0.551 0.450 -1.903

Product (Å), at +1.3 kcal/mol:
C 0.883 1.136 -1.630
C 0.425 0.634 -0.303
C -0.105 1.556 0.765
O 0.926 2.402 1.281
C -0.646 0.568 1.800
N 0.152 -0.643 1.577
C 0.584 -0.589 0.243
C 1.159 -1.827 -0.346
O -2.261 -1.823 0.082
C -2.095 -1.072 -0.850
H 1.356 0.353 -2.220
H 1.600 1.948 -1.508
H -0.872 2.248 0.420
H 1.666 1.834 1.508
H -1.703 0.368 1.603
H -0.533 0.950 2.812
H -0.335 -1.499 1.802
H 1.481 -1.669 -1.371
H 2.014 -2.161 0.242
H 0.416 -2.627 -0.332
H -1.532 -1.374 -1.745
H -2.513 -0.055 -0.858
H 0.046 1.532 -2.210

Changing bonds at start, saddle and product (Å; atoms numbered as listed): C7–O9 1.44, 2.12, 3.10; C10–H23 1.09, 1.29, 3.64; C1–H23 2.69, 1.46, 1.09